Calculated reactions (gas phase, no zero-point energy; relative to separate molecules; machine-learned potential, ±0.7 kcal/mol)

O=C=C(F)[C@:1]1(F)[C@H:2]2[O:3][C@@:4]12Cl>>O=C=C(F)/[C:1](F)=[CH:2]\[C:4](Cl)=[O:3]
broken C1–C4, C2–O3
activation energy 14.0 kcal/mol   reaction energy -71.7 kcal/mol

O=C=C(F)[C@:1]1(F)[C@H:2]2[O:3][C@@:4]12Cl>>O=C=C(F)/[C:1](F)=[C:4](/Cl)[CH:2]=[O:3]
broken C1–C2, O3–C4
activation energy 20.8 kcal/mol   reaction energy -59.7 kcal/mol

O=[C:1]=C(F)[C@@:2]1(F)[C@]2(Cl)O[C@@H:3]21>>O=[C:1]1C(F)=[C:2](F)[C@]2(Cl)O[C@@H:3]21
broken C2–C3; formed C1–C3
activation energy 26.2 kcal/mol   reaction energy -63.2 kcal/mol


CC1OBS[S:4]1.C[C@H:1]1C[Si@@H:2]1[SH:3]>>CC1OBS[S+:4]1[SiH:2](C[CH2:1]C)[S-:3]
broken C1–Si2, S3–H5; formed C1–H5, Si2–S4
activation energy 31.6 kcal/mol   reaction energy -35.8 kcal/mol